Calculated barriers (gas phase, no zero-point energy; closed-shell steps only)

reaction, barrier (kcal/mol)
CC(=O)CCCCC(C)C>>C=C(O)CCCCC(C)C  70 ± 1
CC(=O)CCCCC(C)C>>C=CCCC(C)C.CC=O  83 ± 1
CC(=O)CCCCC(C)C>>C.CC(C)CCCC=C=O  89 ± 1
CC(=O)CCCCC(C)C>>C=C=O.CCCCC(C)C  94 ± 1
N=NC1=CCN1>>C=CC(=N)N=N  35 ± 1
N=NC1=CCN1>>N=N[C-]1CC=[NH+]1  55 ± 1
N=NC1=CCN1>>C1NC2=NNC12  63 ± 1
N=NC1=CCN1>>N/N=C1/C2CN12  75 ± 1
N=NC1=CCN1>>N/N=C1/C=CN1  87 ± 1
C=NC(C)(C)C(=O)S>>CC1(C)NCSC1=O  21 ± 1
C=NC(C)(C)C(=O)S>>C=NC(C)(C)C(O)=S  32 ± 1
C=NC(C)(C)C(=O)S>>CN=C(C)C.O=C=S  42 ± 1
C=NC(C)(C)C(=O)S>>C#N.CC(C)=C(O)S  54 ± 1
C=NC(C)(C)C(=O)S>>C=NC(C)C.O=C=S  75 ± 1
CO[C@@H](C)C[C@@H]1CN1>>C=CCC1CN1.CO  72 ± 1
CO[C@@H](C)C[C@@H]1CN1>>CC1CCCNCO1  80 ± 2
CO[C@@H](C)C[C@@H]1CN1>>C1=NC1.COC(C)C  108 ± 1
CC[C@@]1(C)C[C@@H](O)CC=N1>>C=CNC(C)(CC)CC=O  56 ± 1
CC[C@@]1(C)C[C@@H](O)CC=N1>>C=C.CC1=NCCC(O)C1  60 ± 1
CC[C@@]1(C)C[C@@H](O)CC=N1>>CCC1(C)CC=CC=N1.O  66 ± 1
CC[C@@]1(C)C[C@@H](O)CC=N1>>C.CCC1=NC=CC(O)C1  75 ± 1
CC[C@@]1(C)C[C@@H](O)CC=N1>>CCC(C)(C)/N=C\CC=O  92 ± 1
CC[C@@]1(C)C[C@@H](O)CC=N1>>C/C=N\C(C)(CC)CC=O  92 ± 1
CC[C@@]1(C)C[C@@H](O)CC=N1>>CC/C(C)=N/C=C\C(C)O  106 ± 1
CNC(=O)C(C)(C)CF>>C/N=C(/O)C(C)(C)CF  49 ± 1
CNC(=O)C(C)(C)CF>>CCC1(C)O/C1=N\C.F  69 ± 1
CNC(=O)C(C)(C)CF>>COC(=N)C(C)(C)CF  74 ± 1
CNC(=O)C(C)(C)CF>>CNC(=O)CC(C)(C)F  83 ± 1
CNC(=O)C(C)(C)CF>>C=C(C)C(=O)NC.CF  88 ± 2
CNC(=O)C(C)(C)CF>>CC(C)CF.CN=C=O  89 ± 1
CNC(=O)C(C)(C)CF>>C=N.CC(C)([C]O)CF  106 ± 1